Computed reactions, easiest found (electronic energies, gas phase; reactants and products apart; closed-shell steps only; from a machine-learned potential, ±0.7 kcal/mol)

reaction, barrier, reaction energy (kcal/mol)
OB(O)C1=NCCO1>>C/C=N\C(=O)B(O)O,68.0,5.8
OB(O)C1=NCCO1>>OCC=[N+]=C=[B-](O)O,86.3,45.5
CC(=N)[SiH2]/C(Cl)=C\O>>C/C(N)=C(/C=O)[SiH2]Cl,55.4,-49.9
CS[C@]1(C)C[C@@]1(F)OC=O>>CS/C(C)=C(\F)COC=O,51.0,-6.9
CS[C@]1(C)C[C@@]1(F)OC=O>>CSC(C)(C=O)CC(=O)F,55.4,-24.8
CS[C@]1(C)C[C@@]1(F)OC=O>>CS[C@]1(C)C[C@]1(O)F.[C-]#[O+],63.1,6.0
CS[C@]1(C)C[C@@]1(F)OC=O>>CSC1(C)C=C1F.O=CO,64.5,44.1
CS[C@]1(C)C[C@@]1(F)OC=O>>C=C1CC1(F)OC=O.CS,87.0,37.4
N=C=CCCO.NP1CCCC1>>N=C1CCCCP(N)C1CCO,58.5,-35.0